Calculated reactions and barriers (gas phase, electronic energies; products apart; from a machine-learned potential, ±2 kJ/mol)

CN1/C(=[N:1]\C)[NH:2]CC1O → CN1C([NH:1]C)=[N:2]CC1O ([1,3] hydrogen shift): broken N2–H3; formed N1–H3; barrier 205 kJ/mol; ΔE -19 kJ/mol

OC1CN/C(=N/[CH3:1])[N:2]1[CH3:3] → OC1CNC(N=[CH2:1])=[N:2]1.[CH4:3] (loss of methane): broken C1–H4, N2–C3; formed C3–H4; barrier 336 kJ/mol; ΔE 53 kJ/mol


O/[CH:1]=C1/C[CH:2]([OH:3])[NH:4]1 → O[CH2:1]C(C[CH:2]=[O:3])=[NH:4] (rearrangement): broken C2–N4, O3–H5; formed C1–H5; barrier 196 kJ/mol; ΔE -67 kJ/mol


O=C1CC[N:3]([S:2][CH3:1])N1 → O=C1CC[NH:3]N1.[CH2:1]=[S:2] (fragmentation): broken C1–H4, S2–N3; formed N3–H4; barrier 217 kJ/mol; ΔE 75 kJ/mol

CSN1CCC(=[O:1])[NH:2]1 → CSN1CCC([OH:1])=[N:2]1 ([1,3] hydrogen shift): broken N2–H3; formed O1–H3; barrier 222 kJ/mol; ΔE 28 kJ/mol

CS[N:1]1CCC(=O)[NH:2]1 → CS[NH+:1]1CCC([O-])=[N:2]1 ([1,2] hydrogen shift): broken N2–H3; formed N1–H3; barrier 250 kJ/mol; ΔE 107 kJ/mol

CSN1C[CH2:1]C(=[O:2])N1 → CSN1C[CH:1]=C([OH:2])N1 ([1,3] hydrogen shift): broken C1–H3; formed O2–H3; barrier 332 kJ/mol; ΔE 98 kJ/mol

CSN1[CH2:1]CC(=O)[NH:2]1 → CSN1[CH-:1]CC(=O)[NH2+:2]1 (hydrogen shift): broken C1–H3; formed N2–H3; barrier 368 kJ/mol; ΔE 356 kJ/mol